Computed reactant, transition state and product (gas phase, electronic energies; machine-learned potential, ±0.6 kcal/mol)

C#CC(NC)=C(C)C → C=C=C(NC)C(=C)C ([1,5] hydrogen shift)

Reactant (Å):
C 0.20 2.82 0.72
C 0.02 1.66 0.45
C -0.22 0.28 0.11
N -1.39 0.05 -0.64
C -1.70 0.96 -1.73
C 0.58 -0.71 0.55
C 1.73 -0.46 1.48
C 0.31 -2.14 0.18
H 0.38 3.83 0.97
H -1.44 -0.91 -0.94
H -2.62 0.64 -2.20
H -0.91 1.02 -2.49
H -1.86 1.96 -1.33
H 1.86 0.60 1.70
H 1.58 -0.98 2.42
H 2.66 -0.84 1.05
H 1.16 -2.76 0.42
H -0.55 -2.54 0.73
H 0.11 -2.25 -0.88

Transition state (Å), 46 kcal/mol above it:
C 0.90 2.10 0.84
C -0.20 1.60 0.42
C -0.46 0.25 0.15
N -1.47 -0.14 -0.71
C -1.99 0.83 -1.66
C 0.47 -0.66 0.66
C 1.52 -0.20 1.51
C 0.57 -2.03 0.04
H 1.19 2.94 1.46
H -1.44 -1.09 -1.02
H -2.87 0.41 -2.14
H -1.26 1.10 -2.43
H -2.26 1.73 -1.12
H 1.77 1.10 0.87
H 1.27 0.30 2.44
H 2.39 -0.85 1.59
H 1.51 -2.50 0.29
H -0.23 -2.68 0.41
H 0.48 -1.98 -1.05

Product (Å), at 2 kcal/mol:
C 0.89 2.60 0.28
C 0.42 1.39 0.12
C -0.07 0.17 0.06
N -1.27 -0.14 -0.60
C -1.85 0.92 -1.41
C 0.61 -0.97 0.75
C 1.34 -0.77 1.85
C 0.43 -2.33 0.15
H 0.57 3.24 1.09
H -1.21 -1.01 -1.11
H -2.73 0.53 -1.92
H -1.15 1.32 -2.14
H -2.16 1.73 -0.76
H 1.62 3.01 -0.41
H 1.45 0.21 2.28
H 1.85 -1.60 2.32
H 1.03 -3.06 0.69
H -0.61 -2.65 0.21
H 0.73 -2.35 -0.90

Bond lengths, start to saddle to product (Å; atoms in order): C7-H14 1.09, 1.47, 4.41; C1-H14 2.93, 1.32, 1.08


CO/C=C/C(N)(O)C=N → CO/C=C/C(=O)C=N.N (loss of ammonia)

Reactant (Å):
C -2.26 0.14 2.42
O -2.03 0.64 1.11
C -0.85 0.24 0.57
C -0.42 0.71 -0.60
C 0.83 0.24 -1.29
N 0.63 -0.81 -2.27
O 1.36 1.39 -1.94
C 1.86 -0.22 -0.27
N 2.10 -1.45 -0.08
H -3.22 0.53 2.74
H -2.29 -0.95 2.42
H -1.49 0.48 3.11
H -0.30 -0.51 1.13
H -1.00 1.46 -1.13
H -0.33 -0.82 -2.59
H 0.85 -1.70 -1.84
H 1.83 1.03 -2.71
H 2.34 0.60 0.26
H 2.82 -1.57 0.63

Transition state (Å), 36 kcal/mol above it:
C -2.36 0.20 2.38
O -2.07 0.72 1.09
C -0.89 0.31 0.59
C -0.41 0.78 -0.57
C 0.90 0.36 -1.16
N 0.74 -0.68 -2.27
O 1.53 1.31 -1.92
C 1.87 -0.21 -0.15
N 2.22 -1.43 -0.17
H -3.34 0.58 2.66
H -2.40 -0.89 2.35
H -1.62 0.52 3.11
H -0.35 -0.43 1.18
H -0.95 1.54 -1.12
H -0.22 -0.85 -2.54
H 1.24 -1.54 -2.05
H 1.32 0.23 -2.77
H 2.29 0.54 0.53
H 2.94 -1.63 0.52

Product (Å), at 1 kcal/mol:
C -2.50 -0.74 1.37
O -2.05 0.38 0.61
C -0.72 0.48 0.50
C -0.16 1.50 -0.18
C 1.27 1.72 -0.33
N 0.43 -1.44 -2.19
O 1.69 2.74 -0.86
C 2.32 0.76 0.15
N 2.09 -0.43 0.54
H -3.58 -0.70 1.37
H -2.16 -1.67 0.92
H -2.13 -0.67 2.40
H -0.13 -0.29 0.98
H -0.80 2.25 -0.64
H -0.44 -0.93 -2.13
H 0.82 -1.46 -1.26
H 0.21 -2.39 -2.46
H 3.32 1.20 0.09
H 2.96 -0.89 0.79

Changing bonds at start, saddle and product (Å; atoms numbered as listed): C5-N6 1.45, 1.53, 3.76; O7-H17 0.96, 1.39, 5.57; N6-H17 2.24, 1.19, 1.01


C=C(C)O/C(O)=C/F → CC(C)=O.O=C=CF (loss of acetone)

Reactant (Å):
C 1.54 0.02 -0.05
C 0.41 0.03 -0.75
C 0.29 -0.01 -2.23
O -0.85 0.08 -0.17
C -0.90 -0.12 1.18
O -0.62 -1.36 1.63
C -1.34 0.86 1.96
F -1.47 0.67 3.28
H 1.56 0.09 1.02
H 2.48 -0.03 -0.58
H -0.24 0.87 -2.59
H 1.27 -0.05 -2.69
H -0.28 -0.89 -2.54
H 0.08 -1.73 1.07
H -1.64 1.82 1.59

Transition state (Å), 30 kcal/mol above it:
C 1.51 -0.34 0.04
C 0.40 0.10 -0.71
C 0.29 0.01 -2.19
O -0.69 0.45 -0.10
C -0.87 -0.09 1.28
O -0.34 -1.21 1.51
C -1.62 0.77 1.99
F -1.95 0.48 3.25
H 1.75 0.28 0.91
H 2.36 -0.69 -0.52
H -0.33 0.83 -2.55
H 1.26 0.03 -2.66
H -0.22 -0.92 -2.45
H 0.80 -1.13 0.75
H -2.06 1.66 1.58

Product (Å), at 4 kcal/mol:
C 1.52 -0.53 -0.22
C 0.35 0.16 -0.88
C 0.21 -0.02 -2.37
O -0.45 0.81 -0.24
C -1.11 -0.27 2.25
O -0.64 -1.32 2.07
C -1.65 0.91 2.48
F -2.28 1.12 3.66
H 1.68 -0.13 0.77
H 2.42 -0.42 -0.83
H -0.72 0.42 -2.71
H 1.05 0.46 -2.87
H 0.25 -1.08 -2.62
H 1.30 -1.59 -0.15
H -1.62 1.71 1.77

Bond lengths, start to saddle to product (Å; atoms in order): O4-C5 1.37, 1.49, 2.80; O6-H14 0.96, 1.38, 2.95; C1-H14 2.54, 1.27, 1.09